Calculated reactions, lowest barriers found (electronic energies, gas phase; relative to separate molecules; products apart, ions in contact; closed-shell steps only)

reaction, barrier, reaction energy (kJ/mol)
C=CO.O=C=CC=O>>O=C/C=C(\O)CC=O  52 ± 1  -136 ± 1
C=CO.O=C=CC=O>>O=CCC(=O)CC=O  74 ± 1  -118 ± 1
C=CO.O=C=CC=O>>O=C[C@@H]1C(=O)C[C@H]1O  100 ± 1  -73 ± 1
C=CO.O=C=CC=O>>O=C=CC(=O)CCO  108 ± 1  -106 ± 1
C=CO.O=C=CC=O>>CC(O)C(=O)C=C=O  138 ± 2  -126 ± 1
CC(=O)OC=C=O.CO>>CO/C(O)=C/OC(C)=O  115 ± 2  -86 ± 2
CC(=O)OC=C=O.CO>>COC(=O)COC(C)=O  127 ± 2  -207 ± 2
CC(=O)OC=C=O.CO>>CO/C(O)=C\OC(C)=O  237 ± 2  -74 ± 2
CC(=O)OC=C=O.CO>>CC(=O)OC#CO.CO  270 ± 2  157 ± 2
CC(N)C=S.CNC(S)C=O>>CC(N)C([S-])[NH+](C)C(S)C=O  21 ± 3  -10 ± 3
CC/C=C/OC(F)C#N>>CCC(C=O)N=C=CF  192 ± 3  80 ± 3
CC/C=C/OC(F)C#N>>CC[C@@H]1CO[C@]1(F)C#N  294 ± 3  -31 ± 3
CC/C=C/OC(F)C#N>>CCC=C=O.N=C=CF  308 ± 3  157 ± 3
C[Si](C)(C)C=C=O>>C#CO[Si](C)(C)C  222 ± 2  56 ± 2
C[Si](C)(C)C=C=O>>CC(=O)C=[Si](C)C  240 ± 2  107 ± 2
C[Si](C)(C)C=C=O>>C.C[Si](C)=C=C=O  308 ± 2  187 ± 2
C[Si](C)(C)C=C=O>>C=C=O.C=[Si](C)C  324 ± 2  259 ± 2
C[Si](C)(C)C=C=O>>C[Si](C)(C)C#CO  373 ± 2  125 ± 2
C#N.CN(C)/C=C/CCl>>C=NC(/C=C\Cl)N(C)C  176 ± 3  17 ± 3
C#N.CN(C)/C=C/CCl>>C=NC(/C=C/Cl)N(C)C  179 ± 3  12 ± 3
C#N.CN(C)/C=C/CCl>>CN(C)C(C=N)/C=C/Cl  180 ± 3  -6 ± 3
C#N.CN(C)/C=C/CCl>>CN1C[C@@H]1[C@@H](C=N)CCl  294 ± 3  -1 ± 3
C#N.CN(C)/C=C/CCl>>C/N=C\C(/C=N\C)CCl  335 ± 9  -15 ± 3
CSC(=O)C(N)C(C)=O>>C=C=O.CS/C(O)=C\N  249 ± 3  193 ± 3
CSC(=O)C(N)C(C)=O>>CC(=O)C(N)=C=O.CS  258 ± 3  136 ± 3
CSC(=O)C(N)C(C)=O>>CSC(=O)[C@@H]1N[C@]1(C)O  265 ± 3  71 ± 3
CSC(=O)C(N)C(C)=O>>C=C1O[C@@](O)(SC)[C@H]1N  265 ± 3  139 ± 3
CSC(=O)C(N)C(C)=O>>CS[C@@]1(O)N[C@@H]1C(C)=O  275 ± 3  118 ± 3
CC([OH2+])S>>CC=[SH+].O  2 ± 1  -22 ± 1
CC([OH2+])S>>CC(O)[SH2+]  83 ± 1  -8 ± 1
CC([OH2+])S>>C.OC=[SH+]  403 ± 8  14 ± 1
C#[N+][O-].O=C=CCF>>O=C=C(/C=N\O)CF  87 ± 2  -162 ± 2
C#[N+][O-].O=C=CCF>>C=C=C=O.O/N=C\F  194 ± 3  30 ± 2
C#[N+][O-].O=C=CCF>>[O-][N+]#C/C(O)=C\CF  248 ± 3  -74 ± 2
NO.O=C=Cc1ccccc1>>NOC(=O)/C=C1/C=CC=CC1  131 ± 3  -44 ± 3
NO.O=C=Cc1ccccc1>>NOC(=O)Cc1ccccc1  161 ± 3  -153 ± 3
O=C=CCl.c1ccncc1>>Cl/C=C1\O[C@@H]2C=C[C@H]1C=N2  117 ± 3  18 ± 3
O=C=CCl.c1ccncc1>>Cl/C=C1\O[C@@H]2C=C[C@H]1N=C2  126 ± 3  28 ± 3
O=C=CCl.c1ccncc1>>O=C1[C@@H]2C=C[C@@H](N=C2)[C@@H]1Cl  144 ± 3  -66 ± 3
O=C=CCl.c1ccncc1>>O=C1[C@@H]2C=C[C@@H](C=N2)[C@@H]1Cl  156 ± 3  -62 ± 3
O=C=CCl.c1ccncc1>>O=C1[C@@H](Cl)[C@@H]2C=C[C@H]1N=C2  157 ± 3  -63 ± 3
O=C=CCl.c1ccncc1>>O=C1C(Cl)C2C=CN1C=C2  192 ± 3  3 ± 3
O=C=CCl.c1ccncc1>>O=C=C(Cl)C1C=CCN=C1  223 ± 3  38 ± 3
O=C=CCl.c1ccncc1>>ClC#COC1C=CC=NC1  283 ± 3  204 ± 3
C=C(C)C(C)[OH2+]>>C=C(C)C(C)=[OH+].[H][H]  253 ± 1  50 ± 1